Computed barriers and reaction energies (electronic energies, gas phase; machine-learned potential, ±2 kcal/mol)

C[BH:1][C:2]#[C:3]/C(=C\N=[O:4])CO → C/[B:1]=[CH:2]\[c:3]1c(CO)cn[o:4]1 (rearrangement): broken B1-H5; formed C2-H5, C3-O4; Ea = 8.8 kcal/mol, energy change -36.9 kcal/mol